Easiest reactions found, calculated (electronic energies, gas phase; reactants and products apart; closed-shell steps only; from a machine-learned potential)

C=C1CC[C@@]2(C)S[C@@]12CC

| product | barrier (kcal/mol) | reaction energy (kcal/mol) | kind |
|---|---|---|---|
| C=C1CCC(=S)C1(C)CC | 57 ± 2 | 5 ± 1 |  |
| C=C1CCC(=C)C1(S)CC | 60 ± 1 | 11 ± 1 |  |
| CC1=C2CCSC2(C)CC1 | 76 ± 2 | -10 ± 1 |  |
| C=C1C[C@H]2S[C@]1(CC)[C@@H]2C | 80 ± 1 | 14 ± 1 |  |
| C=C1CCC(C)(SC)C1=C | 83 ± 2 | 8 ± 1 |  |
| C=C1CC[C@@]2(C)SCC[C@H]12 | 92 ± 1 | 1 ± 1 |  |
| CC[C@@]12S[C@]1(C)[C@H]1C[C@]12C | 100 ± 2 | 29 ± 1 |  |


C#C[C@@](C)(NC)[C@](C)(N)C#C

| product | barrier (kcal/mol) | reaction energy (kcal/mol) | kind |
|---|---|---|---|
| C#CC(C)=N.C=C=C(C)NC | 43 ± 1 | 12 ± 1 |  |
| C#C[C@@]1(C)NC(=C)[C@@]1(C)NC | 78 ± 1 | -11 ± 1 |  |
| C#C[C@@]1(C)N(C)C[C-]2[NH2+][C@]21C | 81 ± 2 | 27 ± 1 |  |
| C#CC1(C)NC[C-]2[NH+](C)C21C | 86 ± 2 | 26 ± 1 |  |


N=C=CN=O.NB1CC=C1Cl

| product | barrier (kcal/mol) | reaction energy (kcal/mol) | kind |
|---|---|---|---|
| N=C1/C=N\OB(N)C/C=C\1Cl | 9 ± 1 | -85 ± 1 |  |
| N#C[C@@H](N=O)[C@H]1CB(N)[C@@H]1Cl | 17 ± 1 | -44 ± 1 | addition |
| N=C1/C=N\OB(N)/C(Cl)=C\C1 | 20 ± 1 | -85 ± 1 |  |
| N=C1C(Cl)=CCB(N)C1N=O | 25 ± 1 | -58 ± 1 |  |


CCC(S)CN(C)N

| product | barrier (kcal/mol) | reaction energy (kcal/mol) | kind |
|---|---|---|---|
| C/C=C/CN(C)N.S | 70 ± 1 | 21 ± 1 | loss of hydrogen sulfide |
| CC/C=C/N(C)N.S | 71 ± 1 | 17 ± 1 | loss of hydrogen sulfide |
| C=NCC(S)CC.N | 72 ± 1 | -10 ± 1 | loss of ammonia |
| CC.CN(N)CC=S | 81 ± 1 | 23 ± 1 | loss of ethane |


O=C(O)OCNN1[BH2-][NH2+]1

| product | barrier (kcal/mol) | reaction energy (kcal/mol) | kind |
|---|---|---|---|
| O=C(O)OC[NH2+]N1[BH2-]N1 | 38 ± 1 | 22 ± 1 | [1,3] hydrogen shift |
| O=C=O.OCNN1[BH2-][NH2+]1 | 46 ± 1 | -2 ± 1 | loss of carbon dioxide |


C[C@@H]1NCCC[C@]1(C)C#N

| product | barrier (kcal/mol) | reaction energy (kcal/mol) | kind |
|---|---|---|---|
| C/C=N/CCCC(C)=C=N | 65 ± 1 | 42 ± 1 |  |
| C=CNCCCC(C)=C=N | 71 ± 1 | 47 ± 1 |  |
| C=CNCCCC(C)C#N | 80 ± 2 | 19 ± 1 |  |
| C=CC[C@](C)(C#N)[C@H](C)N | 82 ± 1 | 18 ± 1 |  |
| C=CCNC(C)C(C)=C=N | 86 ± 1 | 51 ± 1 |  |
| C[C@@H]1N2CCC[C@]1(C)[C]N2 | 92 ± 1 | 60 ± 1 |  |
| C[C@@H]1N[C@H]2CC[C@]1(C)[C]N2 | 100 ± 2 | 41 ± 1 |  |
| C[C@@H]1N[C@H]2CC[C@]1(C)C2=N | 102 ± 1 | 13 ± 1 |  |
| C/C=N/CCCC(C)C#N | 105 ± 1 | 14 ± 1 |  |
| C=N[C@@H](C)[C@@](C)(C#N)CC | 110 ± 1 | 18 ± 1 |  |


BNC/C(=C/C)C(C)O

| product | barrier (kcal/mol) | reaction energy (kcal/mol) | kind |
|---|---|---|---|
| BNC/C(C=C)=C/C.O | 71 ± 1 | 11 ± 1 | loss of water |
| BNC[C@@]1(CC)O[C@@H]1C | 74 ± 1 | 7 ± 1 |  |
| BNC/C(C=C)=C/O.C | 85 ± 1 | 17 ± 1 | loss of methane |
| BNC/C=C/C.CC=O | 86 ± 1 | 14 ± 1 | loss of acetaldehyde |
| BNC/C(C=O)=C/C.C | 87 ± 1 | 7 ± 1 | loss of methane |


C=C1CN1.CC/N=C1\NS1

| product | barrier (kcal/mol) | reaction energy (kcal/mol) | kind |
|---|---|---|---|
| C/C=N/[C@@]1([C@@]2(C)CN2)NS1 | 34 ± 1 | -50 ± 1 | addition |


CN1CCCCN1C

| product | barrier (kcal/mol) | reaction energy (kcal/mol) | kind |
|---|---|---|---|
| C=NCCCCNC | 70 ± 1 | -6 ± 1 |  |
| CC1CCN(C)N1C | 137 ± 2 | -1 ± 1 |  |


C[C@@]12C[C@@H]1[C@@H](S)CO2

| product | barrier (kcal/mol) | reaction energy (kcal/mol) | kind |
|---|---|---|---|
| CC1=C(C)C(S)CO1 | 67 ± 1 | -16 ± 1 |  |
| C=C1[C@@H](S)CO[C@@H]1C | 68 ± 1 | -7 ± 1 |  |
| C=C1OC[C@H](S)[C@H]1C | 70 ± 1 | -12 ± 1 |  |
| CC1=C[C@@H]1[C@@H](S)CO | 78 ± 1 | 30 ± 1 |  |
| CO[C@]1(C)C[C@@H]1C=S | 79 ± 1 | 14 ± 1 |  |
| C=C(S)[C@H]1C[C@@]1(C)O | 87 ± 1 | 6 ± 1 |  |


CS[C@@H]1CB[C@H](O)CC1

| product | barrier (kcal/mol) | reaction energy (kcal/mol) | kind |
|---|---|---|---|
| C/[S+]=C1/C[BH2-]C(O)CC1 | 24 ± 1 | 18 ± 1 | hydrogen shift |
| BCC(C/C=C/O)SC | 24 ± 1 | 15 ± 1 |  |
| CSC1CB=CCC1.O | 94 ± 1 | 30 ± 1 | loss of water |


CC1=CC(C)SN1C

| product | barrier (kcal/mol) | reaction energy (kcal/mol) | kind |
|---|---|---|---|
| C/C=C\C(C)=[N+](\C)[S-] | 31 ± 1 | 14 ± 1 | ring opening |
| C/N=C(C)/C=C(/C)S | 55 ± 2 | -3 ± 1 |  |
| C=N/C(C)=C\C(C)S | 64 ± 2 | 4 ± 1 |  |
| C/N=C(\C)C(C)C=S | 70 ± 2 | 3 ± 1 |  |